Isomers, calculated energies in kcal/mol (gas phase, electronic energies; best shapes found; from a machine-learned potential, ±0.5 kcal/mol)

C[C@H]1COC[C@@H]1N  0.0
C[C@H]1COC[C@H]1N  0.4
C=C(C)C(N)CO  5.6
CC1(C)OCC1N  10.6
CC1(C)[C@H](N)[C@H]1O  13.4